Calculated relative energies of isomers, kcal/mol (gas phase, electronic energies; best shapes found; from a machine-learned potential)

| isomer | energy |
|---|---|
| CN/C(C)=C(/O)C(=S)Cl | 0.0 |
| CC(NCCl)C(=O)C=S | 11.5 ± 0.6 |
| CNC(C)C(=O)C(=S)Cl | 11.5 ± 0.6 |

| isomer | energy |
|---|---|
| C=C(C1=NOCC1)C(C)N | 0.0 |
| C=C/C(=N\O)C(=C)C(C)N | 14.1 ± 0.7 |
| C=C(/C(=C/C)N=O)C(C)N | 27.0 ± 0.7 |
| C/C=C(\N=O)[C@]1(C)N[C@H]1C | 33.4 ± 0.7 |
| C=C(C(C)=[NH2+])/C(=C/C)N[O-] | 44.2 ± 2.1 |

| isomer | energy |
|---|---|
| C=CN=C=CSC | 0.0 |
| C/C=N\C#CSC | 4.0 ± 0.5 |
| C=[S+][C-]=C=NCC | 35.9 ± 0.5 |
| C=[S+]/[C-]=C/N=C\C | 41.4 ± 0.5 |

| isomer | energy |
|---|---|
| CO[C@]1(C)C[C@H](O)CS1 | 0.0 |
| COC(C)(C)SCC=O | 12.4 ± 0.6 |
| COC(C)(CC=O)SC | 15.8 ± 0.6 |
| C=C(CC(O)CS)OC | 17.4 ± 0.6 |

| isomer | energy |
|---|---|
| CN1CCPN(N)C1=S | 0.0 |
| C=CN(C)C(=S)N(N)P | 25.3 ± 0.6 |
| C=CN(C)C(=S)N([NH3+])[PH-] | 57.4 ± 0.7 |
| C=C[NH+](C)C1([S-])PN1N | 65.4 ± 0.6 |

| isomer | energy |
|---|---|
| CC(=O)/C(S)=C(\C)C=N | 0.0 |
| C=C(O)C(=S)/C(C)=C\N | 2.7 ± 0.6 |
| C=C(O)C(=S)C(C)C=N | 6.1 ± 0.6 |
| C=C(O)/C(S)=C(\C)C=N | 10.6 ± 0.6 |
| C=C([O-])C(=[SH+])C(C)C=N | 46.3 ± 2.1 |

| isomer | energy |
|---|---|
| N[C@H]1CN[C@@H](N)C1=C=O | 0.0 |
| N=CNCC(N)C=C=O | 1.5 ± 0.7 |
| N=CC(=C=O)C(N)CN | 2.0 ± 0.6 |

| isomer | energy |
|---|---|
| C=C(C)C=N | 0.0 |
| CC1=CNC1 | 22.3 ± 0.3 |
| CC1(C)C=N1 | 25.1 ± 0.4 |
| C=C=CNC | 27.8 ± 0.3 |
| C=C1CC1N | 29.1 ± 0.3 |

| isomer | energy |
|---|---|
| C[C@H](N)[C@@]1(C)BCCC1 | 0.0 |
| BCCC/C(C)=C(\C)N | 7.5 ± 0.6 |
| C=CBC(C)(C)C(C)N | 14.4 ± 0.6 |
| C[C@H](N)[C@H](C)C[C@@H]1BC1 | 35.3 ± 0.6 |

| isomer | energy |
|---|---|
| O[C@H]1CCN[C@H]1O | 0.0 |
| N[C@H]1C[C@H](O)CO1 | 3.5 ± 0.5 |
| OC1CCNOC1 | 39.1 ± 0.5 |
| OC1[CH-]C[NH2+]OC1 | 110.2 ± 0.5 |